Isomers by computed energy, kJ/mol (electronic energies, gas phase; best shapes found; machine-learned potential, ±3 kJ/mol)

CC(=O)/C=C(\C)C(S)CN < C=C(CC(C)=O)C(S)CN < C=C(/C=C(\C)O)C(S)CN < C[C@@]1(O)C=C([C@H](S)CN)C1
0, 8, 46, 83

---

CC(C)CCCC(=O)F < CC1(C)CCCC(F)O1 < CC1(C)CCC(CF)O1 < CC(C)=CCCC(O)F < C=C(C)CCCC(O)F < CC(C)(O)CC/C=C\F < CC(C)(O)CC/C=C/F
0, 24, 66, 78, 86, 116, 117

---

C=N[C@@]1(O)NCO[C@H]1O < C=NC(=O)C(O)OCN < C=NC(O)(C=O)NCO < C=NC(O)(N=C)C(O)O
0, 20, 31, 34

---

CC/C(CC(C)C)=N\C < CC/C(=C/C(C)C)NC < C=C(C)CC(CC)NC
0, 21, 30

---

CC1CNC(C)(C)C1 < CC(C)=NCC(C)C < C=C(C)CC(C)CN < C[C-]1C[NH2+]C(C)(C)C1
0, 33, 53, 293

---

CCC1(C)OCO[SiH2]1 < C/C=C(/C)[SiH2]OCO < C=C(CC)[SiH2]OCO < CCC(C)(OC)[SiH]=O < C=[O+][SiH-]C(C)(O)CC
0, 11, 20, 92, 269